Lowest calculated barriers found (gas phase, electronic energies; relative to separate molecules; machine-learned potential, ±0.5 kcal/mol)

# C#C/C=C/C.O
1. C=C(O)/C=C/C; energy change -31 kcal/mol   barrier 54 kcal/mol  (addition)
2. C#CCC(C)O; energy change -13 kcal/mol   barrier 55 kcal/mol  (addition)
3. C/C=C/C=C/O; energy change -29 kcal/mol   barrier 55 kcal/mol  (addition)
4. C=C=CC(C)O; energy change -11 kcal/mol   barrier 57 kcal/mol  (addition)
5. C#CC(O)CC; energy change -8 kcal/mol   barrier 63 kcal/mol  (addition)
6. CCC=C=CO; energy change -10 kcal/mol   barrier 64 kcal/mol  (addition)